Calculated reactions, lowest barriers found (gas phase, no zero-point energy; products apart; ±2 kJ/mol)

**C[C@@H](N)[C@H](C)NCN**
- C=N.C[C@@H](N)[C@H](C)N: barrier 226 kJ/mol   ΔE = +73 kJ/mol
- CC=N.CCNCN: barrier 411 kJ/mol   ΔE = +81 kJ/mol